Computed reactant, transition state and product (gas phase, electronic energies; ±0.6 kcal/mol)

NNCSC(=O)C(=O)O → O=C(O)C(=O)NNCS

Start (Å)
N -1.54 1.37 -1.66
N -1.78 1.02 -0.31
C -1.68 -0.39 -0.12
S -0.03 -1.13 -0.47
C 0.81 -0.46 0.91
O 0.31 0.26 1.74
C 2.31 -0.79 1.00
O 3.05 -0.22 1.74
O 2.66 -1.77 0.15
H -0.55 1.51 -1.84
H -2.02 2.24 -1.85
H -1.17 1.50 0.34
H -2.36 -0.90 -0.80
H -1.92 -0.63 0.92
H 3.61 -1.90 0.26

Saddle point (Å), 33.1 kcal/mol above the start
N -0.36 0.94 -0.35
N -1.72 0.66 -0.05
C -1.89 -0.84 -0.22
S -0.55 -1.54 -1.20
C 0.57 0.32 0.64
O 0.23 0.16 1.78
C 1.94 0.11 0.04
O 2.28 0.72 -0.94
O 2.68 -0.73 0.75
H -0.20 1.93 -0.53
H -0.20 0.21 -1.22
H -1.83 0.86 0.94
H -2.85 -0.98 -0.71
H -1.92 -1.30 0.77
H 3.53 -0.80 0.30

Product (Å), -8.6 kcal/mol from the start
N -0.06 0.57 -0.29
N -1.41 0.28 -0.50
C -1.63 -1.15 -0.64
S -0.99 -1.79 -2.20
C 0.50 0.43 0.93
O -0.07 0.02 1.91
C 1.96 0.89 0.92
O 2.49 1.38 -0.05
O 2.56 0.67 2.08
H 0.46 0.98 -1.05
H -1.82 -1.09 -2.98
H -1.90 0.59 0.34
H -2.71 -1.32 -0.58
H -1.14 -1.73 0.14
H 3.47 0.98 1.99

Bond lengths, start to saddle to product (Å; atoms in order): N1–H11 1.01, 1.15, 3.62; S4–C5 1.75, 2.85, 4.11; N1–C5 3.93, 1.49, 1.35; S4–H11 4.15, 1.78, 1.34